Calculated reaction path (electronic energies, gas phase; ±0.6 kcal/mol)

C[C@@H]1NC=C(F)[C@]1(O)S → CC1NC=C(F)C1=O.S (loss of hydrogen sulfide)

Reactant (Å):
C 1.65 -0.91 -0.85
C 0.81 0.18 -0.23
N 1.05 0.34 1.21
C -0.14 0.88 1.75
C -1.15 0.73 0.89
F -2.45 0.94 1.14
C -0.72 0.03 -0.35
O -1.13 0.65 -1.56
S -1.26 -1.73 -0.30
H 2.70 -0.66 -0.77
H 1.48 -1.86 -0.34
H 1.40 -1.02 -1.91
H 1.00 1.13 -0.74
H 1.86 0.90 1.41
H -0.18 1.27 2.75
H -1.93 0.21 -1.86
H -2.46 -1.45 0.22

Transition state (Å), 33 kcal/mol above it:
C 1.59 -0.77 -0.85
C 0.91 0.46 -0.27
N 1.07 0.62 1.17
C -0.11 0.90 1.73
C -1.13 0.80 0.81
F -2.41 0.93 1.09
C -0.58 0.47 -0.43
O -1.14 0.45 -1.62
S -1.61 -2.10 -0.52
H 2.67 -0.69 -0.74
H 1.22 -1.66 -0.35
H 1.35 -0.83 -1.91
H 1.28 1.36 -0.76
H 1.95 0.84 1.60
H -0.20 1.13 2.78
H -1.69 -0.43 -1.56
H -2.65 -1.87 0.30

Product (Å), at -2 kcal/mol:
C 1.65 -0.61 -0.93
C 1.05 0.64 -0.31
N 1.20 0.69 1.14
C -0.03 0.95 1.70
C -1.02 0.91 0.78
F -2.33 0.98 1.03
C -0.46 0.69 -0.53
O -1.03 0.52 -1.60
S -2.07 -2.58 -0.41
H 2.73 -0.64 -0.78
H 1.22 -1.50 -0.47
H 1.43 -0.63 -1.99
H 1.48 1.54 -0.76
H 1.98 1.20 1.51
H -0.13 1.11 2.76
H -2.12 -1.43 -1.09
H -3.04 -2.20 0.42

Changing bonds at start, saddle and product (Å; atoms numbered as listed): C7–S9 1.84, 2.77, 3.65; O8–H16 0.96, 1.04, 2.29; S9–H16 2.57, 1.96, 1.34